Isomers, calculated energies in kJ/mol (gas phase, electronic energies; best shapes found; from a machine-learned potential)

isomer,energy
CC(=O)C(C)(N)[SiH3],0
C=C([SiH3])C(C)(N)O,32 ± 2
C=C(O)C(C)(N)[SiH3],45 ± 2
C[C@]1(O)N[C@@]1(C)[SiH3],85 ± 2
C/C(O)=[NH+]/[C-](C)[SiH3],176 ± 2

isomer,energy
C/N=C(/CCN)SC,0
C/N=C(\S)CCNC,19 ± 2
CN/C(=C\CN)SC,34 ± 2
CNC1(SC)CCN1,58 ± 2

isomer,energy
C/N=C(/C[Si](C)(C)C)c1ccco1,0
C/N=C(\C=C=CC=O)C[Si](C)(C)C,120 ± 4
C=NC(=C=C/C=C\O)C[Si](C)(C)C,161 ± 4

isomer,energy
O=CC(=O)CCO,0
OC1=CCOC1O,10 ± 1
O=C/C(O)=C\CO,21 ± 1
O=C[C@@H](O)[C@H]1CO1,97 ± 1
O/C=C(/O)C1CO1,123 ± 1
O=C1[C@@H](O)[C@@H]1CO,152 ± 1

isomer,energy
CC1=CC(=N)P1C(C)C,0
C=C(C)P1C(N)=CC1C,15 ± 3
CC(C)=PC(C)C=C=N,67 ± 3
C=C(C)PC(C)C=C=N,73 ± 3
C=C(C)P1[NH2+][C-]=CC1C,183 ± 3

isomer,energy
C/N=C(/S)CC(C)=O,0
C/N=C(/S)CCC=O,29 ± 2
CNC(=S)CC1CO1,47 ± 2
C/N=C(/S)CC1CO1,117 ± 2

isomer,energy
COC(=O)C1(F)COC(F)(F)N1C,0
C/N=C(/COC(F)(F)F)C(=O)OC,47 ± 4
CN/C(=C/OC(F)(F)F)C(=O)OC,53 ± 4
C=N/C(COC(F)(F)F)=C(\O)OC,108 ± 4

isomer,energy
CNC1(C(N)=O)CCOC1,0
C/N=C(\CCOC)C(N)=O,41 ± 3
C/N=C(\CCOC)C(=N)O,104 ± 3
C=N/C(CCOC)=C(\N)O,146 ± 3

isomer,energy
C/N=C(/C)c1ccco1,0
C=C(NC)c1ccco1,9 ± 3
C=N/C(C)=C1\CC=CO1,83 ± 3
C/N=C(/C)C=C=CC=O,119 ± 3
C=C=CC(=O)/C(C)=N\C,125 ± 3

isomer,energy
CCC/C(=N/C)ON=O,0
CCCC1=NCON1O,9 ± 3
CCC/C(=N/C)[N+](=O)[O-],20 ± 3
C/N=C1/CCCON1O,54 ± 3